Calculated barriers (gas phase, no zero-point energy; closed-shell steps only; machine-learned potential)

F[C@@H]1C[C@H]1C#CCCl

| product | barrier (kJ/mol) |
|---|---|
| C=C=C(Cl)[C@@H]1C[C@H]1F | 236 ± 2 |
| FC/C=C/C#CCCl | 253 ± 9 |
| C=CC(F)C#CCCl | 258 ± 9 |
| F/C=C/CC#CCCl | 268 ± 9 |
| CC(F)C=C=C=CCl | 300 ± 2 |
| FCCC=C=C=CCl | 324 ± 2 |
| ClCC#CC1=CC1.F | 330 ± 2 |
| ClCC#CC1C=C1.F | 335 ± 2 |